Computed barriers and reaction energies (electronic energies, gas phase; relative to separate molecules; products apart, ions in contact; closed-shell steps only)

C[CH:1]([OH:2])[O:3]C(OCO)=[O:4]>>C[CH:1]=[O:2].OCOC(=[O:3])[OH:4]
broken C1–O3, O2–H5; formed O4–H5
Ea = 89 ± 2 kJ/mol; energy change 59 ± 2 kJ/mol

CC(O)OC(=[O:1])[O:2][CH2:3][OH:4]>>CC(O)OC([OH:1])=[O:2].[CH2:3]=[O:4]
broken O2–C3, O4–H5; formed O1–H5
Ea = 115 ± 2 kJ/mol; energy change 85 ± 2 kJ/mol

O=C(OCO)[O:3][CH:2](O)[CH3:1]>>O=C(OCO)[OH:3].O[CH:2]=[CH2:1]
broken C1–H4, C2–O3; formed O3–H4
Ea = 246 ± 2 kJ/mol; energy change 97 ± 2 kJ/mol

* * *

C(N=[C:2]1C=C1)#[N:1].CS[C:3]1=[C:4](C)N1>>CS[C@:3]12N[C@@:4]1(C)[N:1]=C=N[C:2]21C=C1
formed N1–C4, C2–C3
Ea = 64 ± 4 kJ/mol; energy change -148 ± 4 kJ/mol

* * *

CCC(O)[C:1](C)([CH3:2])[O:3]C>>CCC(O)[C:1](C)=[CH2:2].C[OH:3]
broken C1–O3, C2–H4; formed O3–H4
Ea = 295 ± 2 kJ/mol; energy change 80 ± 2 kJ/mol

CC[CH:1]([OH:2])[C:3](C)(C)OC>>CC[CH:1]=[O:2].CO[CH:3](C)C
broken C1–C3, O2–H4; formed C3–H4
Ea = 393 ± 2 kJ/mol; energy change 65 ± 2 kJ/mol

COC(C)(C)[CH:2]([CH2:1]C)[OH:3]>>COC(C)(C)[CH:2]=[O:3].C[CH3:1]
broken C1–C2, O3–H4; formed C1–H4
Ea = 396 ± 2 kJ/mol; energy change 64 ± 2 kJ/mol

* * *

CN(C)[C:3](O)=[S:4].CNNC(=[CH2:1])[OH:2]>>CNNC([CH2:1][C:3](O)(N(C)C)[SH:4])=[O:2]
broken O2–H5; formed C1–C3, H5–S4
Ea = 98 ± 4 kJ/mol; energy change -81 ± 4 kJ/mol

CN(C)C([OH:3])=[S:4].CNN[C:2](O)=[CH2:1]>>CNN[CH:2](O)[CH2:1][S:4]C(N(C)C)=[O:3]
broken O3–H5; formed C1–S4, C2–H5
Ea = 184 ± 4 kJ/mol; energy change -87 ± 4 kJ/mol

CN(C(O)=S)[CH3:4].CNN[C:2](=[CH2:1])[OH:3]>>CNN[C:2][CH2:1][CH2:4]N(C)C(O)=S.[OH2:3]
broken C2–O3, C4–H5; formed C1–C4, O3–H5
Ea = 416 ± 4 kJ/mol; energy change 115 ± 4 kJ/mol

* * *

ClC(CCC(=[CH2:1])[CH3:2])[N:3]=[O:4]>>ClC1CCC(=[CH2:2])[CH2:1][O:4][NH:3]1
broken C2–H5; formed C1–O4, N3–H5
Ea = 138 ± 3 kJ/mol; energy change -30 ± 3 kJ/mol

CC(=[CH2:1])[CH2:2]CC(Cl)[N:3]=[O:4]>>CC1=[CH:2]CC(Cl)[NH:3][O:4][CH2:1]1
broken C2–H5; formed C1–O4, N3–H5
Ea = 155 ± 3 kJ/mol; energy change -57 ± 3 kJ/mol

C[C:2](CC[CH:3](Cl)N=[O:4])=[CH2:1]>>C[CH:2]1CC[C:3](Cl)=N[O:4][CH2:1]1
broken C3–H5; formed C1–O4, C2–H5
Ea = 178 ± 3 kJ/mol; energy change -81 ± 3 kJ/mol

C=C(C)C[CH2:1][CH:2](N=O)[Cl:3]>>C=C(C)C/[CH:1]=[CH:2]/N=O.[ClH:3]
broken C1–H4, C2–Cl3; formed Cl3–H4
Ea = 274 ± 9 kJ/mol; energy change 57 ± 3 kJ/mol

* * *

O=CC(=[O:1])[O:2][C@@H:3]1[CH2:4][C@H:5]1F>>O=CC([O:1][CH:5](F)[CH:3]=[CH2:4])=[O:2]
broken O2–C3, C4–C5; formed O1–C5
Ea = 207 ± 3 kJ/mol; energy change -62 ± 3 kJ/mol

O=CC(=[O:1])[O:2][C@H:3]1[C@H](F)[CH2:4]1>>FC1[CH:3]=[CH:4]1.O=CC([OH:1])=[O:2]
broken O2–C3, C4–H5; formed O1–H5
Ea = 251 ± 3 kJ/mol; energy change 120 ± 3 kJ/mol

O=CC(=[O:1])[O:2][C@@H:3]1C[C@H:4]1F>>F[C:4]1=[CH:3]C1.O=CC([OH:1])=[O:2]
broken O2–C3, C4–H5; formed O1–H5
Ea = 299 ± 3 kJ/mol; energy change 167 ± 3 kJ/mol

O=CC(=O)O[C@H:1]1[CH2:2][C@@H:3]1F>>O=CC(=O)O[CH2:1][C:3](F)=[CH2:2]
broken C1–C2, C3–H4; formed C1–H4
Ea = 312 ± 3 kJ/mol; energy change -52 ± 3 kJ/mol

O=CC(=O)O[C@@H]1[CH2:1][C@H:2]1[F:3]>>O=CC(=O)OC1[CH:1]=[CH:2]1.[FH:3]
broken C1–H4, C2–F3; formed F3–H4
Ea = 325 ± 3 kJ/mol; energy change 121 ± 3 kJ/mol

O=CC(=O)O[C@@H:1]1C[C@H:2]1[F:3]>>O=CC(=O)O[C:1]1=[CH:2]C1.[FH:3]
broken C1–H4, C2–F3; formed F3–H4
Ea = 358 ± 3 kJ/mol; energy change 164 ± 3 kJ/mol

* * *

C/C(=[CH:1]/C)[CH:2]1[CH2:3][NH:4]1>>C/C([CH2:1]C)=[CH:2]/[CH:3]=[NH:4]
broken C2–N4, C3–H5; formed C1–H5
Ea = 224 ± 9 kJ/mol; energy change -84 ± 2 kJ/mol

C/C=C(/C)[CH:1]1[CH2:2][NH:3]1>>C/C=C(C)\[CH:1]=[N:3]\[CH3:2]
broken C1–C2, N3–H4; formed C2–H4
Ea = 281 ± 2 kJ/mol; energy change -67 ± 2 kJ/mol

C/C=C(/C)[CH:1]1[CH2:2][NH:3]1>>C/C=C(/C)[CH2:1][N:3]=[CH2:2]
broken C1–C2, N3–H4; formed C1–H4
Ea = 287 ± 2 kJ/mol; energy change -35 ± 2 kJ/mol

* * *

O=C=C1C[CH:2]([NH2:1])[O:4]C1=[O:3]>>O=C=C(C[CH:2]=[NH:1])C([OH:3])=[O:4]
broken N1–H5, C2–O4; formed O3–H5
Ea = 164 ± 3 kJ/mol; energy change 33 ± 3 kJ/mol

O=C=C1C(=O)O[CH:2]([NH2:1])[CH2:3]1>>O=C=C1C(=O)O[CH:2]=[CH:3]1.[NH3:1]
broken N1–C2, C3–H4; formed N1–H4
Ea = 292 ± 3 kJ/mol; energy change 79 ± 3 kJ/mol

N[CH:1]1CC(=[C:2]=O)[C:3](=O)[O:4]1>>N[C:1](CC([CH:2]=O)=[C:3]=O)=[O:4]
broken C1–H5, C3–O4; formed C2–H5
Ea = 314 ± 3 kJ/mol; energy change -6 ± 3 kJ/mol

O=C1O[CH:2]([NH2:1])[CH2:3]C1=[C:4]=O>>O=C(O[CH:2]=[NH:1])C(=[CH2:3])[CH:4]=O
broken N1–H5, C2–C3; formed C4–H5
Ea = 340 ± 3 kJ/mol; energy change 78 ± 3 kJ/mol

O=C=C1C(=O)O[CH:2]([NH2:1])[CH2:3]1>>O=C=C(C(=O)O[CH:2]=[NH:1])[CH3:3]
broken N1–H4, C2–C3; formed C3–H4
Ea = 428 ± 3 kJ/mol; energy change 48 ± 3 kJ/mol

* * *

NC[C:2]1([CH3:1])CN[CH2:3]1>>NC[C:2](CN[CH3:3])=[CH2:1]
broken C1–H4, C2–C3; formed C3–H4
Ea = 407 ± 2 kJ/mol; energy change -7 ± 2 kJ/mol

C[C:1]1([CH2:2][NH2:3])CNC1>>C[CH:1]1CNC1.[CH2:2]=[NH:3]
broken C1–C2, N3–H4; formed C1–H4
Ea = 441 ± 2 kJ/mol; energy change 101 ± 2 kJ/mol

* * *

C=N[N:3]=[CH2:4].CC[NH:2]C(F)=[CH2:1]>>C=N[NH:3][CH2:4][CH2:1]/C(F)=[N:2]/CC
broken N2–H5; formed C1–C4, H5–N3
Ea = 61 ± 3 kJ/mol; energy change -117 ± 3 kJ/mol

CCNC(F)=[CH2:1].N(N=[CH2:3])=[CH2:2]>>CCN/C(F)=[CH:1]/[CH2:3]/N=N/[CH3:2]
broken C1–H4; formed C1–C3, H4–C2
Ea = 263 ± 3 kJ/mol; energy change -81 ± 3 kJ/mol

* * *

CN1C[C@H](Cl)O[C@H:1]([Br:2])[CH2:3]1>>CN1CC(Cl)O[CH:1]=[CH:3]1.[BrH:2]
broken C1–Br2, C3–H4; formed Br2–H4
Ea = 188 ± 3 kJ/mol; energy change 61 ± 3 kJ/mol

CN1C[C@@H](Br)O[C@@H:2]([Cl:3])[CH2:1]1>>CN1CC(Br)O[CH:2]=[CH:1]1.[ClH:3]
broken C1–H4, C2–Cl3; formed Cl3–H4
Ea = 206 ± 3 kJ/mol; energy change 53 ± 3 kJ/mol

C[N:1]1C[C@@H](Br)O[C@@H:2]([Cl:3])C1>>C[N+:1]12CC(Br)O[CH:2]1C2.[Cl-:3]
broken C2–Cl3; formed N1–C2
Ea = 216 ± 3 kJ/mol; energy change 153 ± 3 kJ/mol

C[N:1]1C[C@H](Cl)O[C@H:2](Br)C1>>C[NH+:1]1CC(Cl)O[C-:2](Br)C1
broken C2–H3; formed N1–H3
Ea = 305 ± 3 kJ/mol; energy change 257 ± 3 kJ/mol

CN1C[C@H:1](Cl)[O:2][C@H:3]([Br:4])C1>>CN(C[CH:1](Cl)[Br:4])C[CH:3]=[O:2]
broken C1–O2, C3–Br4; formed C1–Br4
Ea = 323 ± 3 kJ/mol; energy change 39 ± 3 kJ/mol

* * *

CC[C@H]1C(=O)C[C@H:2]([NH2:3])[O:1]1>>CCC(C(=O)C[CH:2]=[NH:3])[OH:1]
broken O1–C2, N3–H4; formed O1–H4
Ea = 229 ± 3 kJ/mol; energy change 42 ± 3 kJ/mol

CC[C@H:1]1C(=[O:4])C[C@H:3](N)[O:2]1>>CC/[CH:1]=C(/C[C:3](N)=[O:2])[OH:4]
broken C1–O2, C3–H5; formed O4–H5
Ea = 344 ± 3 kJ/mol; energy change -41 ± 3 kJ/mol